Calculated start, saddle point and product (gas phase, no zero-point energy; ±0.6 kcal/mol)

O=C(Br)CCN=C=S → Br.O=C=CCN=C=S (loss of hydrogen bromide)

12
reactant, positions in Å
O -0.375 0.331 3.044
C 0.098 -0.256 2.135
Br 0.334 -2.207 2.227
C 0.553 0.312 0.818
C -0.415 -0.070 -0.298
N 0.036 0.502 -1.532
C -0.215 0.564 -2.697
S -0.439 0.724 -4.246
H 0.594 1.393 0.926
H 1.544 -0.075 0.589
H -0.468 -1.154 -0.398
H -1.413 0.307 -0.073

12
transition state, 45 kcal/mol above the reactant
O -0.457 0.149 3.239
C -0.129 0.279 2.171
Br 1.378 -2.351 1.407
C 0.386 0.446 0.881
C -0.561 0.018 -0.252
N 0.080 0.371 -1.480
C -0.195 0.435 -2.646
S -0.430 0.573 -4.190
H 0.791 1.452 0.780
H 1.179 -0.450 0.954
H -0.679 -1.064 -0.182
H -1.528 0.514 -0.185

12
product, 25 kcal/mol relative to the reactant
O 0.327 0.367 3.172
C 0.049 0.693 2.096
Br 1.338 -2.649 0.936
C -0.291 1.066 0.879
C -0.926 0.109 -0.078
N -0.018 -0.276 -1.155
C 0.394 0.236 -2.163
S 0.993 0.806 -3.496
H -0.071 2.084 0.597
H 1.076 -1.816 -0.189
H -1.224 -0.803 0.431
H -1.810 0.553 -0.534

Changing bonds at start, saddle and product (Å; atoms numbered as listed): C2–Br3 1.97, 3.13, 3.77; C4–H10 1.09, 1.20, 3.36; Br3–H10 2.95, 1.96, 1.42